Easiest reactions found, calculated (gas phase, no zero-point energy; products apart, ions in contact; closed-shell steps only; from a machine-learned potential)

Reactions of CPC1(Br)CCCN(C)O1

| product | barrier (kcal/mol) | reaction energy (kcal/mol) |
|---|---|---|
| Br.CPC1=CCCN(C)O1 | 30 ± 1 | 19 ± 1 |
| C/P=C1\CCC[NH+](C)O1.[Br-] | 50 ± 1 | 46 ± 1 |
| C=NCCCC(O)(Br)PC | 64 ± 1 | -20 ± 1 |
| C/N=C/CCC(O)(Br)PC | 68 ± 2 | -29 ± 1 |

Reactions of OB(O)C1=CC1

| product | barrier (kcal/mol) | reaction energy (kcal/mol) |
|---|---|---|
| CC#CB(O)O | 44 ± 1 | -26 ± 1 |
| C/C=C1\OB1O | 52 ± 1 | 6 ± 1 |
| OB(O)C1C=C1 | 66 ± 1 | 7 ± 1 |
| OB1OC12CC2 | 70 ± 1 | 18 ± 1 |

Reactions of CCSCC(F)F

| product | barrier (kcal/mol) | reaction energy (kcal/mol) |
|---|---|---|
| CCS/C=C/F.F | 68 ± 1 | 21 ± 1 |
| CCSC(F)CF | 75 ± 1 | 10 ± 1 |
| C[C@H]1SC[C@H]1F.F | 100 ± 1 | 13 ± 1 |
| CCSC(C)(F)F | 109 ± 1 | -3 ± 1 |

Reactions of CCC(C)C#CSC=O

| product | barrier (kcal/mol) | reaction energy (kcal/mol) |
|---|---|---|
| CCC(C)C#CS.[C-]#[O+] | 53 ± 1 | 5 ± 1 |
| CCC(C)=C=[C-]/[S+]=C\O | 56 ± 1 | 48 ± 1 |
| C=C.CC=C=CSC=O | 58 ± 1 | 25 ± 1 |
| CCC(C)C#CC(=O)S | 83 ± 1 | -4 ± 1 |
| CCC1C/C1=C/SC=O | 96 ± 1 | 3 ± 1 |

Reactions of CS(=O)CSCC(=O)O

| product | barrier (kcal/mol) | reaction energy (kcal/mol) |
|---|---|---|
| CS(=O)CSC=C(O)O | 44 ± 1 | 13 ± 1 |
| [CH2-][S+](O)CSCC(=O)O | 52 ± 1 | 30 ± 1 |
| O=C(O)C=S.[CH2-][S+](C)O | 55 ± 1 | 52 ± 1 |

Reactions of CCC1=CPC1=C=O

| product | barrier (kcal/mol) | reaction energy (kcal/mol) |
|---|---|---|
| CCC(=C=C=O)C=P | 36 ± 1 | 16 ± 1 |
| CCC1=C(C#[O+])[P-]C1 | 38 ± 1 | 30 ± 2 |
| CCC1=CP2C(=O)C12 | 42 ± 1 | 10 ± 1 |
| CCC1=CP=C1C=O | 52 ± 1 | 19 ± 1 |
| O=C=C1PCC12CC2 | 83 ± 2 | 11 ± 1 |

Reactions of C[C@H]1S[C@H](O)CC[C@@H]1N

| product | barrier (kcal/mol) | reaction energy (kcal/mol) |
|---|---|---|
| C[C@@H](S)[C@@H](N)CCC=O | 53 ± 1 | 12 ± 1 |
| C[C@H]1SC=CC[C@@H]1N.O | 67 ± 1 | 12 ± 1 |
| C[C-]1S[C@H](O)CC[C@@H]1[NH3+] | 70 ± 1 | 66 ± 1 |
| CC1=CCCC(O)S1.N | 71 ± 1 | 13 ± 1 |
| C[C@@H](S)[C@@H](N)C/C=C/O | 71 ± 1 | 20 ± 1 |
| C[C@@H]1C=CC[C@@H](O)S1.N | 78 ± 1 | 17 ± 1 |
| C/C=C(\N)CCC(O)S | 80 ± 2 | 17 ± 1 |
| CC[C@H](N)[C@@H](C)SC=O | 93 ± 1 | 6 ± 1 |

Reactions of CSCOC(F)(F)F

| product | barrier (kcal/mol) | reaction energy (kcal/mol) |
|---|---|---|
| C=[S+][CH2-].OC(F)(F)F | 52 ± 1 | 46 ± 1 |
| F.O=C(F)F.[CH]SC | 59 ± 1 | 68 ± 1 |
| C=[S+][CH2-].F.O=C(F)F | 59 ± 1 | 56 ± 1 |
| C=S.COC(F)(F)F | 74 ± 1 | 25 ± 1 |
| CCSOC(F)(F)F | 84 ± 1 | 7 ± 1 |

Reactions of O=CCSCCF

| product | barrier (kcal/mol) | reaction energy (kcal/mol) |
|---|---|---|
| C=CO.FCC=S | 49 ± 1 | 32 ± 1 |
| C=CSCC=O.F | 64 ± 1 | 11 ± 1 |
| O/C=C/SCCF | 66 ± 1 | 7 ± 1 |
| FC1CSCCO1 | 69 ± 1 | -10 ± 1 |
| O/C=C\SCCF | 70 ± 1 | 3 ± 1 |
| O[C@H]1CSC[C@@H]1F | 81 ± 1 | -13 ± 1 |

Reactions of CBCC1N=C(CC)C1=O

| product | barrier (kcal/mol) | reaction energy (kcal/mol) |
|---|---|---|
| CBC/C=N/C(=C=O)CC | 33 ± 1 | 7 ± 1 |
| CBC/C=N\C(=C=O)CC | 39 ± 1 | 7 ± 1 |
| C=C1N=C(CC)C1OBC | 75 ± 1 | -18 ± 1 |
| CBCC1N/C(=C/C)C1=O | 78 ± 1 | 3 ± 1 |
| CBCC1N/C(=C\C)C1=O | 81 ± 1 | 2 ± 1 |
| CBCC1=C(O)C(CC)=N1 | 96 ± 1 | 41 ± 1 |

Reactions of CCSCN

| product | barrier (kcal/mol) | reaction energy (kcal/mol) |
|---|---|---|
| C=N.CCS | 50 ± 1 | 22 ± 1 |
| CC=S.CN | 60 ± 1 | 23 ± 1 |
| CC[NH2+]C[S-] | 70 ± 1 | 25 ± 1 |
| C=C.NCS | 71 ± 1 | 25 ± 1 |

Reactions of CC(=O)OC1=CC1c1ccc(F)cc1

| product | barrier (kcal/mol) | reaction energy (kcal/mol) |
|---|---|---|
| C#CC(OC(C)=O)c1ccc(F)cc1 | 42 ± 1 | -18 ± 1 |